Calculated reactions (gas phase, electronic energies; closed-shell steps only; ±0.5 kcal/mol)

# C=Cc1ccc(CCO)cc1
- OCCC1=CC2CC=C2C=C1: activation energy 61.1 kcal/mol
- C=CC1=CCC(=C)C=C1.C=O: activation energy 61.9 kcal/mol
- C=Cc1ccc(C)cc1.C=O: activation energy 91.2 kcal/mol